Lowest calculated barriers found (electronic energies, gas phase; relative to separate molecules; products apart, ions in contact; closed-shell steps only; machine-learned potential)

reaction, barrier, reaction energy (kJ/mol)
CN1NNC1=S.ON/C=C\Br>>C[N+]1=C(SC(Br)C=N)N[N-]1.O  153 ± 3  -114 ± 3
CN1NNC1=S.ON/C=C\Br>>CN1NN[C@H]1S[C@H](Br)/C=N/O  177 ± 3  -32 ± 3
CCC(C)SC(=O)Br>>C/C=C/C.OC(=S)Br  229 ± 2  146 ± 2
CCC(C)SC(=O)Br>>C/C=C\C.OC(=S)Br  229 ± 2  150 ± 2
CCC(C)SC(=O)Br>>C=CCC.OC(=S)Br  230 ± 2  156 ± 2
CCC(C)SC(=O)Br>>Br.CC1CCC(=O)S1  258 ± 2  7 ± 3
CCC(C)SC(=O)Br>>CCC(C)SBr.[C-]#[O+]  278 ± 3  53 ± 2
CCC(C)SC(=O)Br>>CC(S)CCC(=O)Br  363 ± 2  10 ± 2
CCO[C@H]1S[C@H]1CF>>CCO/C=C(\S)CF  219 ± 2  6 ± 2
C=C=C1C=NCC1Br>>Br.C#CC1=CCN=C1  180 ± 2  69 ± 2
C=C=C1C=NCC1Br>>Br.C=C=C1C=CN=C1  205 ± 3  62 ± 2
C=C=C1C=NCC1Br>>C=C=C1C=CNC1Br  291 ± 2  3 ± 2
C=C=C1C=NCC1Br>>C=N/C=C1/C(=C)C1Br  312 ± 2  157 ± 2
C=C=C1C=NCC1Br>>C=CC1=CN=CC1Br  318 ± 2  -54 ± 2
C=C=C1C=NCC1Br>>C#CC1=CNCC1Br  388 ± 2  16 ± 2
CN=C=C(Br)OOF>>C[N+]#CC(=O)Br.[O-]F  9 ± 2  -14 ± 9
C[SiH2]N=O.N=CC/C=C/O>>C[SiH2]NOC(C=O)CC=N  39 ± 9  -178 ± 9
C#CC(F)N=C.NP1=CC=1F>>C#C/C(F)=N/CC1(F)CP1N  112 ± 3  -185 ± 3
C#CC(F)N=C.NP1=CC=1F>>C=NC(F)=C=CC1(F)CP1N  118 ± 3  -169 ± 3
COC/C=C/CCO>>C=CCCOC.C=O  195 ± 1  86 ± 1
COC/C=C/CCO>>C=CCCCO.C=O  215 ± 2  44 ± 1
COC/C=C/CCO>>C=CC(CCO)OC  283 ± 1  -10 ± 1
COC/C=C/CCO>>COCCC1CCO1  297 ± 1  33 ± 1
COC/C=C/CCO>>COCC1CCCO1  314 ± 1  -42 ± 1
COC/C=C/CCO>>COCC(O)C1CC1  353 ± 1  12 ± 1
COC/C=C/CCO>>C/C=C/COC.C=O  395 ± 1  80 ± 1
COC/C=C/CCO>>COC/C=C/C(C)O  418 ± 1  -9 ± 1
CC#CC#CC1=CNC1F>>CC#CC#C/C(C=N)=C\F  105 ± 3  -59 ± 3
CC#CC#CC1=CNC1F>>CC#CC#C/C(C=N)=C/F  152 ± 3  -57 ± 3
CC#CC#CC1=CNC1F>>CC#CC#CC1=CN=C1.F  286 ± 3  174 ± 3
C=C(C)C1=CCC(C)(Cl)S1>>CC1=C2S[C@](C)(Cl)C[C@H]2C1  213 ± 3  72 ± 3
C=C(C)C1=CCC(C)(Cl)S1>>C=C(C)[C-]1C=CC(C)(Cl)[SH+]1  262 ± 3  230 ± 3
C=C(C)C1=CCC(C)(Cl)S1>>C=C(Cl)C/C=C(\S)C(=C)C  265 ± 9  92 ± 3
C=C(C)C1=CCC(C)(Cl)S1>>C=C(Cl)CCC(=S)C(=C)C  277 ± 9  79 ± 3
C=C(C)C1=CCC(C)(Cl)S1>>C=C(C)C(=S)/C=C\C(C)Cl  344 ± 3  75 ± 3
C=C(C)C1=CCC(C)(Cl)S1>>CC(C)=C1C=CC(C)(Cl)S1  351 ± 3  -11 ± 3
C=C(NN)C(=N)CF>>C[C-]([NH+]=N)C(=N)CF  175 ± 2  7 ± 2
C=C(NN)C(=N)CF>>C=C(N[NH-])C(=[NH2+])CF  205 ± 9  164 ± 9
C=C(NN)C(=N)CF>>C/C(=N/N)C(=N)CF  239 ± 2  -39 ± 2
C=C(NN)C(=N)CF>>C=C(C#N)NN.CF  443 ± 2  44 ± 2
NC(=O)/C=C/CCl.[CH2-][S+](C)C>>C[S+](C)CC(/C=C(/N)[O-])CCl  56 ± 3  -69 ± 3
NC(=O)/C=C/CCl.[CH2-][S+](C)C>>[CH2-][S+](C)CC(/C=C(/N)O)CCl  230 ± 3  -25 ± 3